Lowest calculated barriers found (gas phase, electronic energies; relative to separate molecules; products apart, ions in contact; from a machine-learned potential)

CC12O[S+]1[C-]2C(Br)Br.N=CC/C=C/O
→ Br.CC(=O)/C(=C\Br)SO/C=C/CC=N: reaction energy -11.5 ± 1.0 kcal/mol; barrier 8.3 ± 1.0 kcal/mol
→ C=C1OS[C@@]1(C(Br)Br)[C@@H](O)CCC=N: reaction energy -9.7 ± 1.0 kcal/mol; barrier 38.4 ± 1.1 kcal/mol
→ CC12O[S+]1[C-]2C(Br)Br.N=CCCC=O: reaction energy -9.5 ± 1.0 kcal/mol; barrier 61.2 ± 1.0 kcal/mol


C/C(CN)=N/N.C=C1PC(=C)S1
→ C/C(=C/N)[N-]N.C=C1[PH+]=C(C)S1: reaction energy 34.3 ± 2.2 kcal/mol; barrier 41.8 ± 2.2 kcal/mol
→ C=C1PC(CN/N=C(/C)CN)S1: reaction energy -18.1 ± 0.8 kcal/mol; barrier 50.6 ± 0.8 kcal/mol
→ C=C1PC(C)(NC/C(C)=N\N)S1: reaction energy -21.2 ± 0.8 kcal/mol; barrier 61.4 ± 0.8 kcal/mol


CC1C=C(Cl)N1.ONC(O)Cl
→ C[C@@H]1C[C@](Cl)(ON[C@@H](O)Cl)N1: reaction energy -30.1 ± 0.8 kcal/mol; barrier 36.2 ± 0.8 kcal/mol
→ C[C@@H]1N[C@@H](Cl)[C@@H]1ON[C@H](O)Cl: reaction energy -24.4 ± 0.8 kcal/mol; barrier 64.2 ± 0.8 kcal/mol